Calculated relative energies of isomers, kcal/mol (gas phase, electronic energies; best shapes found; machine-learned potential, ±0.7 kcal/mol)

isomer,energy
CN(C)CC(C=O)CC=O,0.0
CN(C)C/C(=C\O)CC=O,1.6
CN(CC=O)CCCC=O,2.7
CN(C)C/C(=C/O)CC=O,3.0
CN(C)CC(C=O)/C=C/O,9.8